[1,3] shift of a group, calculated (gas phase, electronic energies; closed-shell steps only; machine-learned potential)

barrier in kcal/mol
- CC(=S)C1(C(=O)Cl)C=N1 → Cc1sncc1C(=O)Cl: 28.5 ± 2.1
- CCSCOC#N → CCSCN=C=O: 31.6 ± 0.5
- OC1(Br)N=N1 → OC1=NN1Br: 43.0 ± 0.4
- CC/C=C(/C)SC#N → CC/C=C(/C)N=C=S: 61.5 ± 2.1
- C/N=C(/NC)SC → CNC(=S)N(C)C: 75.2 ± 0.6